Computed reactions, easiest found (gas phase, no zero-point energy; products apart; closed-shell steps only; machine-learned potential)

Reactant: CP(C)CCCC1CC1
Product: C=C(C)CCCP(C)C
Barrier: 297 ± 9 kJ/mol
Reaction energy: -36 ± 3 kJ/mol

Reactant: CP(C)CCCC1CC1
Product: C=CCCCCP(C)C
Barrier: 301 ± 9 kJ/mol
Reaction energy: -22 ± 3 kJ/mol

Reactant: OCCCCF
Product: C1CCOC1.F
Barrier: 252 ± 2 kJ/mol
Reaction energy: 20 ± 2 kJ/mol

Reactant: OCCCCF
Product: C=CCCO.F
Barrier: 254 ± 2 kJ/mol
Reaction energy: 52 ± 2 kJ/mol

Reactant: OCCCCF
Product: C=CCCF.O
Barrier: 299 ± 2 kJ/mol
Reaction energy: 52 ± 2 kJ/mol

Reactant: OCCCCF
Product: F.OCC1CC1
Barrier: 313 ± 2 kJ/mol
Reaction energy: 78 ± 2 kJ/mol

Reactant: OCCCCF
Product: F.OC1CCC1
Barrier: 373 ± 2 kJ/mol
Reaction energy: 60 ± 2 kJ/mol

Reactant: OCCCCF
Product: C=CCF.CO
Barrier: 375 ± 2 kJ/mol
Reaction energy: 118 ± 2 kJ/mol

Reactant: OCCCCF
Product: O=CCCCF.[H][H]
Barrier: 384 ± 2 kJ/mol
Reaction energy: 99 ± 2 kJ/mol

Reactant: OCCCCF
Product: C=O.CCCF
Barrier: 392 ± 2 kJ/mol
Reaction energy: 78 ± 2 kJ/mol

Reactant: OCCCCF
Product: C=CCO.CF
Barrier: 399 ± 2 kJ/mol
Reaction energy: 116 ± 2 kJ/mol

Reactant: OCCCCF
Product: C=C.OCCF
Barrier: 425 ± 2 kJ/mol
Reaction energy: 108 ± 2 kJ/mol

Reactant: CC(C)(C)CCCCO
Product: C=CCCC(C)(C)C.O
Barrier: 300 ± 2 kJ/mol
Reaction energy: 47 ± 2 kJ/mol

Reactant: CC(C)(C)CCCCO
Product: C=O.CCCC(C)(C)C
Barrier: 387 ± 2 kJ/mol
Reaction energy: 75 ± 2 kJ/mol

Reactant: C[Si](C)(C)CCCC#N
Product: C=C=N.C=C[Si](C)(C)C
Barrier: 283 ± 3 kJ/mol
Reaction energy: 215 ± 3 kJ/mol

Reactant: C[Si](C)(C)CCCC#N
Product: C[Si](C)(C)N=C1CCC1
Barrier: 314 ± 3 kJ/mol
Reaction energy: 42 ± 3 kJ/mol

Reactant: C[Si](C)(C)CCCC#N
Product: CC1=N[Si](C)(C)CCC1
Barrier: 354 ± 3 kJ/mol
Reaction energy: -49 ± 3 kJ/mol

Reactant: C[Si](C)(C)CCCC#N
Product: C[Si](C)(C)C1CC[C]N1
Barrier: 364 ± 3 kJ/mol
Reaction energy: 172 ± 3 kJ/mol

Reactant: C[Si](C)(C)CCCC#N
Product: C.C[Si](C)=CCCC#N
Barrier: 376 ± 3 kJ/mol
Reaction energy: 204 ± 3 kJ/mol

Reactant: C[Si](C)(C)CCCC#N
Product: C=[Si](C)C.CCCC#N
Barrier: 385 ± 3 kJ/mol
Reaction energy: 216 ± 3 kJ/mol

Reactant: C[Si](C)(C)CCCC#N
Product: C[Si](C)(C)CCC=C=N
Barrier: 393 ± 3 kJ/mol
Reaction energy: 118 ± 3 kJ/mol

Reactant: C[Si](C)(C)CCCC#N
Product: C=CCC#N.C[SiH](C)C
Barrier: 395 ± 3 kJ/mol
Reaction energy: 139 ± 3 kJ/mol

Reactant: C[Si](C)(C)CCCC#N
Product: [C-]#[N+]C(C)C[Si](C)(C)C
Barrier: 433 ± 3 kJ/mol
Reaction energy: 87 ± 3 kJ/mol